Easiest computed reactions found for OCC1CS1, by partner (electronic energies, gas phase; reactants and products apart; closed-shell steps only)

barrier and reaction energy in kJ/mol
isoprene → C/C=C(/C)CC1(CO)CS1   233 ± 9   -96 ± 3
formic acid → O.O=COCC1CS1   177 ± 2   -7 ± 2
hydrogen fluoride → OCC(F)CS   190 ± 2   -40 ± 2
methylenetrimethylphosphorane → CP(C)(C)(C)OCC1CS1   0 ± 3   -88 ± 3
water → OCC(S)CO   197 ± 2   -41 ± 2
hydroxylamine → OCC(S)CNO   168 ± 2   -74 ± 2
1-methoxybutadiene → CO/C=C/C(C)SC/C=C\O   196 ± 9   -83 ± 3
1,3-butadiene → C/C=C\C[C@@H]1S[C@@H]1CO   243 ± 9   -90 ± 3
hydroxyborane → BOCC1CS1.O   66 ± 2   -4 ± 2
dimethylamine → C[NH+](C)C(CO)C[S-]   160 ± 2   -29 ± 2
methyl vinyl ether → CO[C@@H](C)OC[C@@H]1CS1   198 ± 3   -77 ± 3
methanol → COC(CO)CS   194 ± 2   -56 ± 2